Easiest reactions found, calculated (electronic energies, gas phase; products apart; closed-shell steps only; machine-learned potential)

{
 "reactant": "CC(C)(C)c1ccc(C2CCC2)[nH]1",
 "reactions_kj_mol": [
  {
   "product": "C1=CCC1.CC(C)(C)c1ccc[nH]1",
   "reaction_energy": 130,
   "barrier": 382,
   "error": 9
  }
 ]
}

---

{
 "reactant": "CCc1ccc(N)[nH]1",
 "reactions_kj_mol": [
  {
   "product": "CCC1C=CC(N)=N1",
   "reaction_energy": 18,
   "barrier": 191,
   "error": 2,
   "type": "[1,5] hydrogen shift"
  },
  {
   "product": "CCC1=NC(N)C=C1",
   "reaction_energy": 54,
   "barrier": 209,
   "error": 2,
   "type": "[1,5] hydrogen shift"
  },
  {
   "product": "CCc1cc[c-]([NH3+])n1",
   "reaction_energy": 153,
   "barrier": 221,
   "error": 2,
   "type": "[1,3] hydrogen shift"
  },
  {
   "product": "CCC1=CC=C([NH-])[NH2+]1",
   "reaction_energy": 205,
   "barrier": 321,
   "error": 2,
   "type": "[1,3] hydrogen shift"
  },
  {
   "product": "C/C=C1/C=CC(N)N1",
   "reaction_energy": 71,
   "barrier": 381,
   "error": 2,
   "type": "[1,5] hydrogen shift"
  },
  {
   "product": "CCC1C=CC(=N)N1",
   "reaction_energy": 28,
   "barrier": 393,
   "error": 2,
   "type": "[1,5] hydrogen shift"
  }
 ]
}

---

{
 "reactant": "Brc1ccc(-c2cccs2)[nH]1",
 "reactions_kj_mol": [
  {
   "product": "BrC1=NC(c2cccs2)C=C1",
   "reaction_energy": 68,
   "barrier": 209,
   "error": 3,
   "type": "[1,5] hydrogen shift"
  },
  {
   "product": "BrC1C=CC(c2cccs2)=N1",
   "reaction_energy": 44,
   "barrier": 211,
   "error": 3,
   "type": "[1,5] hydrogen shift"
  }
 ]
}

---

{
 "reactant": "CC(C)c1ccc(C2CCC2)[nH]1",
 "reactions_kj_mol": [
  {
   "product": "CC(C)C1C=CC(C2CCC2)=N1",
   "reaction_energy": 51,
   "barrier": 195,
   "error": 4,
   "type": "[1,5] hydrogen shift"
  },
  {
   "product": "CC(C)C1=NC(C2CCC2)C=C1",
   "reaction_energy": 51,
   "barrier": 198,
   "error": 4,
   "type": "[1,5] hydrogen shift"
  },
  {
   "product": "CC/C=C/c1ccc(C(C)C)[nH]1",
   "reaction_energy": -39,
   "barrier": 286,
   "error": 9
  },
  {
   "product": "C=CC(C)c1ccc(C(C)C)[nH]1",
   "reaction_energy": -19,
   "barrier": 328,
   "error": 9
  }
 ]
}

---

{
 "reactant": "C=CCc1ccc(C#CC)[nH]1",
 "reactions_kj_mol": [
  {
   "product": "CC#CC1=N[C@]2(C=C1)C[C@@H]2C",
   "reaction_energy": 71,
   "barrier": 233,
   "error": 3
  },
  {
   "product": "CC#CC1=CC2CCCC2=N1",
   "reaction_energy": 22,
   "barrier": 349,
   "error": 3
  },
  {
   "product": "C=CCC1(C#CC)C=C[C]N1",
   "reaction_energy": 236,
   "barrier": 360,
   "error": 3,
   "type": "[3,4] sigmatropic shift"
  }
 ]
}

---

{
 "reactant": "CN(C)c1ccc(Cl)[nH]1",
 "reactions_kj_mol": [
  {
   "product": "C[NH+](C)c1ccc(Cl)[n-]1",
   "reaction_energy": 98,
   "barrier": 193,
   "error": 3,
   "type": "[1,3] hydrogen shift"
  },
  {
   "product": "CN(C)C1=NC(Cl)C=C1",
   "reaction_energy": 11,
   "barrier": 199,
   "error": 3,
   "type": "[1,5] hydrogen shift"
  },
  {
   "product": "CN(C)C1C=CC(Cl)=N1",
   "reaction_energy": 45,
   "barrier": 205,
   "error": 3,
   "type": "[1,5] hydrogen shift"
  },
  {
   "product": "CN(C)C1=CC=C=N1.Cl",
   "reaction_energy": 321,
   "barrier": 349,
   "error": 9,
   "type": "loss of hydrogen chloride"
  }
 ]
}